Calculated reactions and barriers (electronic energies, gas phase; reactants and products apart; closed-shell steps only; from a machine-learned potential, ±0.6 kcal/mol)

ClC1CCN=C1[NH:3][S:2][NH2:1] → ClC1CCN=C1[N:3]=[S:2].[NH3:1] (loss of ammonia): broken N1–S2, N3–H4; formed N1–H4; Ea = 46.7 kcal/mol; energy change 36.2 kcal/mol

NSNC1=N[CH2:1]C[CH:2]1[Cl:3] → NSNC1=[CH:2]C[CH:1]=N1.[ClH:3] (loss of hydrogen chloride): broken C1–H4, C2–Cl3; formed Cl3–H4; Ea = 51.2 kcal/mol; energy change 19.5 kcal/mol

NS[NH:1]C1=[N:2]CCC1Cl → NS/[N:1]=C1\C(Cl)CC[NH:2]1 ([1,3] hydrogen shift): broken N1–H3; formed N2–H3; Ea = 52.2 kcal/mol; energy change 1.5 kcal/mol

NSNC1=NC[CH2:1][CH:2]1[Cl:3] → NSNC1=NC[CH:1]=[CH:2]1.[ClH:3] (loss of hydrogen chloride): broken C1–H4, C2–Cl3; formed Cl3–H4; Ea = 52.5 kcal/mol; energy change 13.0 kcal/mol

NS[NH:1][C:2]1=NCC[CH:3]1Cl → NS[N:1]=[C:2]=NCC[CH2:3]Cl (rearrangement): broken N1–H4, C2–C3; formed C3–H4; Ea = 94.4 kcal/mol; energy change 19.5 kcal/mol

---

CCSC[CH:3]=[NH:4].SN(S)[CH:2]=C=[S:1] → CCSC[CH:3]([S:1]C#[C:2]N(S)S)[NH2:4] (addition): broken C2–H5; formed S1–C3, H5–N4; Ea = 19.2 kcal/mol; energy change -7.5 kcal/mol

---

CNC(C)(C)[N:1]([CH3:2])[OH:3] → CNC(C)(C)[N:1]=[CH2:2].[OH2:3] (loss of water): broken N1–O3, C2–H4; formed O3–H4; Ea = 56.9 kcal/mol; energy change -22.0 kcal/mol

C[NH:1][C:2](C)(C)[N:3](C)O → C[N:1]=[C:2](C)C.C[NH:3]O (fragmentation): broken N1–H4, C2–N3; formed N3–H4; Ea = 57.7 kcal/mol; energy change 15.0 kcal/mol

---

C[C:1](C)=[C:2](O)C/C(=[CH:3]/N)[CH2:4]Cl → C[CH:1](C)[C@@:2]1(O)C/C(=[CH:4]\Cl)[C@H:3]1N (rearrangement): broken C4–H5; formed C1–H5, C2–C3; Ea = 58.7 kcal/mol; energy change 11.9 kcal/mol

CC(C)=C(O)[CH2:1]/C(CCl)=[CH:2]/N → CC(C)=C(O)/[CH:1]=C(\CCl)[CH2:2]N ([1,3] hydrogen shift): broken C1–H3; formed C2–H3; Ea = 76.4 kcal/mol; energy change 5.2 kcal/mol

CC(C)=[C:1]([OH:2])[CH2:3]/C(=C/N)CCl → CC(C)=[C:1]=[CH:3]/C(=C/N)CCl.[OH2:2] (loss of water): broken C1–O2, C3–H4; formed O2–H4; Ea = 80.2 kcal/mol; energy change 24.4 kcal/mol